[1,3] shift of a group, calculated reaction energy and barrier (gas phase, no zero-point energy; closed-shell steps only)

(reaction energy, barrier; kJ/mol)
- CCC(=O)SCS → CCC(=S)OCS: +55 ± 2, 237 ± 2
- CC#CC(C)OC(C)=S → CC#CC(C)SC(C)=O: -50 ± 3, 184 ± 3
- N#CC1(N)OCBS1 → NC1=C=NSBCO1: +211 ± 2, 237 ± 2
- C=C[C@H](S)[C@](C)(Cl)CCC → CCCC(C)(Cl)/C=C/CS: -4 ± 3, 242 ± 9
- C#CC(C)(F)F → CC(F)=C=CF: +36 ± 2, 280 ± 2
- C=C(C)[C@]1(CCl)O[C@H]1O → CC1=C(CCl)C(O)OC1: -99 ± 3, 226 ± 9
- [NH2+]=CC(F)F → F/C=C/[NH2+]F: +285 ± 2, 396 ± 9
- F[C@](Cl)(C#CCl)[C@@H]1CN1 → FC(=C=C(Cl)Cl)C1CN1: -14 ± 3, 211 ± 3
- CC1(C)N=CCO1 → CC(C)=NC1CO1: +112 ± 2, 263 ± 2
- C=C1OC(=O)NN(S)C1(C)C → CC1(C)C(=O)CC(=O)NN1S: -39 ± 3, 288 ± 3
- CO/C([O-])=C/C#N → CC(C#N)C(=O)[O-]: -87 ± 2, 281 ± 2
- C=C(PN)C(Br)CC → CC/C=C(\CBr)PN: -3 ± 2, 175 ± 9
- C=C1CC1F → FCC1=CC1: +49 ± 1, 315 ± 2
- C=CC(Cl)(N=O)SC → CS/C(=C\CCl)N=O: -20 ± 2, 191 ± 9
- COC(=C=O)CN → C=C(OC)C(N)=O: -162 ± 2, 148 ± 2